Loss of ketene: 6 computed examples (gas phase, no zero-point energy; products apart; closed-shell steps only)

(barrier, reaction energy; kcal/mol)
C=C(O)C(C)(C#CC)CC>>C=C=O.CC#CC(C)CC  92.0 ± 0.4  16.6 ± 0.4
C=C(O)C(Br)=C=CC>>C=C=O.CCC#CBr  56.7 ± 0.6  25.1 ± 0.6
CC(=O)C/C=C/P>>C=C=O.C=CCP  70.8 ± 0.5  28.6 ± 0.5
CC(=O)N/C=C/P>>C=C=O.N=CCP  67.6 ± 0.5  38.1 ± 0.5
C#COC(C)(CCl)CSCO>>C=C(CCl)CSCO.C=C=O  29.2 ± 0.8  -18.0 ± 0.8
CO[C@@H](O)[C@](C)(N)OC(C)=O>>C=C=O.CO[C@@H](O)[C@](C)(N)O  78.1 ± 0.8  36.7 ± 0.8